Calculated reactions and barriers (gas phase, no zero-point energy; relative to separate molecules; machine-learned potential, ±0.8 kcal/mol)

reactant: CC(/N=[CH:2]\Br)=[CH2:1].CN(P)[CH:3](C)[Cl:4]
product: C/C(=N/[C@H:2](Br)[Cl:4])[CH2:1][C@H:3](C)N(C)P
bonds: broken C3–Cl4; formed C1–C3, C2–Cl4
reaction energy: -14 kcal/mol
barrier: 32 kcal/mol